Isomers by computed energy, eV (gas phase, electronic energies; best shapes found; ±0.03 eV)

CCC(=C=O)C(C)C/C=N/C < C=C(O)/C(=C\C/C=N/C)CC < CCC1=C(O)CC1C/C=N/C
0.00, 0.22, 0.40

---

CC(C)(O)C(N)CC=O < CC1(C)OOCCC1N < C=CC(N)C(C)(C)OO < CCOOC(C)(C)C=N < CC(C)OOCCC=N < C=C(C)C(N)CCOO
0.00, 2.34, 2.96, 2.98, 3.11, 3.16